Lowest calculated barriers found (electronic energies, gas phase)

From C=C/C(NN)=C(/C=O)CS

| product | reaction energy (kJ/mol) | barrier (kJ/mol) |
|---|---|---|
| C=CC(=N\N)/C(=C\O)CS | 0 ± 3 | 31 ± 3 |
| C/C=C(\NN)C1(C=O)CS1 | 18 ± 3 | 241 ± 9 |